Computed reactions, easiest found (electronic energies, gas phase; relative to separate molecules; ±0.8 kcal/mol)

product, barrier, reaction energy (kcal/mol)

# C=C(Cl)C(C)Br.[SiH3]C/N=C\Br
C[C@H](Br)[C@H](Cl)C[C@@H](Br)/N=C\[SiH3]	35.6	-17.1
C[C@H](Br)[C@@H](Cl)C[C@@H](Br)/N=C\[SiH3]	38.2	-18.8